Easiest reactions found, calculated (gas phase, electronic energies; relative to separate molecules; ±0.8 kcal/mol)

reaction, barrier, reaction energy (kcal/mol)
C=C(Cl)CSC.N=NC1SN1O>>CSCC(C)(Cl)N/N=C1\SN1O  38.8  -24.6